Lowest calculated barriers found (electronic energies, gas phase; products apart; closed-shell steps only)

reactant: CC/C(=C\O)[Si@@H]1N[C@H]1Cl
product: CC/C(=C\O)[SiH]1C=N1.Cl
barrier: 130 ± 3 kJ/mol
reaction energy: 78 ± 3 kJ/mol

reactant: CC/C(=C\O)[Si@@H]1N[C@H]1Cl
product: CC/C(=C\O)[SiH-]/[NH+]=C\Cl
barrier: 175 ± 9 kJ/mol
reaction energy: 90 ± 3 kJ/mol

reactant: CC/C(=C\O)[Si@@H]1N[C@H]1Cl
product: CC[C@H](C=O)[Si@@H]1N[C@H]1Cl
barrier: 264 ± 3 kJ/mol
reaction energy: -10 ± 3 kJ/mol

reactant: CC/C(=C\O)[Si@@H]1N[C@H]1Cl
product: CC/C(C=O)=[SiH]/NCCl
barrier: 289 ± 3 kJ/mol
reaction energy: -50 ± 3 kJ/mol

reactant: C/C(O)=N\[C@@](O)(F)[C@@H](O)CN
product: C/C(O)=N\C(=O)C(O)CN.F
barrier: 164 ± 3 kJ/mol
reaction energy: 26 ± 3 kJ/mol

reactant: C/C(O)=N\[C@@](O)(F)[C@@H](O)CN
product: C=C(O)/N=C(\F)C(O)CN.O
barrier: 294 ± 3 kJ/mol
reaction energy: 152 ± 3 kJ/mol

reactant: C/C(O)=N\[C@@](O)(F)[C@@H](O)CN
product: C.NC[C@H](O)[C@](O)(F)N=C=O
barrier: 387 ± 3 kJ/mol
reaction energy: 44 ± 3 kJ/mol

reactant: CCCC(CO)CCC
product: C=C(CCC)CCC.O
barrier: 304 ± 2 kJ/mol
reaction energy: 37 ± 2 kJ/mol

reactant: CCCC(CO)CCC
product: C=O.CCCCCCC
barrier: 381 ± 2 kJ/mol
reaction energy: 79 ± 2 kJ/mol

reactant: CCCC(CO)CCC
product: CCC[C@H]1C[C@@H](C)C1.O
barrier: 426 ± 8 kJ/mol
reaction energy: 52 ± 2 kJ/mol

reactant: CCCC(CO)CCC
product: CCCC1CCCC1.O
barrier: 434 ± 2 kJ/mol
reaction energy: -18 ± 2 kJ/mol

reactant: C=NC1N=C(C)OCO1
product: C=N/C=N/C(C)=O.C=O
barrier: 131 ± 3 kJ/mol
reaction energy: 89 ± 3 kJ/mol

reactant: C=NC1N=C(C)OCO1
product: C=N/C=N\C(C)=O.C=O
barrier: 149 ± 3 kJ/mol
reaction energy: 92 ± 3 kJ/mol

reactant: C=NC1N=C(C)OCO1
product: C#N.CC1N=COCO1
barrier: 217 ± 3 kJ/mol
reaction energy: 35 ± 3 kJ/mol

reactant: C=NC1N=C(C)OCO1
product: C/N=C/N=C(/C)OC=O
barrier: 237 ± 3 kJ/mol
reaction energy: -21 ± 3 kJ/mol

reactant: C=NC1N=C(C)OCO1
product: C=C1N=COCO1.C=N
barrier: 280 ± 3 kJ/mol
reaction energy: 112 ± 3 kJ/mol

reactant: C=NC1N=C(C)OCO1
product: C=NC1NC(=C)OCO1
barrier: 292 ± 3 kJ/mol
reaction energy: 67 ± 3 kJ/mol